Calculated reactions, lowest barriers found (gas phase, electronic energies; relative to separate molecules; products apart, ions in contact; closed-shell steps only)

C=C=NC(C)O.NC1=C=NSN1

| product | reaction energy (kcal/mol) | barrier (kcal/mol) |
|---|---|---|
| C/C(=N/C(C)O)c1nsnc1N | -94.1 ± 0.8 | 8.1 ± 0.8 |

* * *

C=N[C@@H]1C(=O)N=C=C2[C@H](C)N21

| product | reaction energy (kcal/mol) | barrier (kcal/mol) |
|---|---|---|
| C=N/C=N/C(C)C#CN=C=O | -52.0 ± 0.8 | 14.5 ± 0.8 |
| C=NC1[N-]/C(=C\C)C#[N+]C1=O | -26.8 ± 0.8 | 23.4 ± 0.8 |
| C=NC=C=O.CC1N=C1C#N | -19.2 ± 0.8 | 30.6 ± 2.2 |
| C=N/C(=C\[O-])[N+]1=C(C#N)C1C | -26.6 ± 0.8 | 53.5 ± 0.8 |

* * *

CC(=C=O)CC1=CC1

| product | reaction energy (kcal/mol) | barrier (kcal/mol) |
|---|---|---|
| C=C[C@@]12C[C@]1(C)C2=O | -17.4 ± 0.3 | 38.1 ± 0.3 |
| C=C1CC1OC#CC | +26.5 ± 0.3 | 53.3 ± 0.3 |
| CC1(C=O)CC12C=C2 | +10.3 ± 0.3 | 55.7 ± 0.3 |
| C=C/C=C\C(C)=C=O | -36.0 ± 0.3 | 60.0 ± 0.3 |
| CC1CC2=C(C2)C1=O | -0.9 ± 0.3 | 78.3 ± 0.3 |

* * *

C/C(O)=N\N.CC(O)(O)Br

| product | reaction energy (kcal/mol) | barrier (kcal/mol) |
|---|---|---|
| C/C(O)=[NH+]\N.CC(=O)O.[Br-] | -36.0 ± 0.8 | -13.6 ± 0.7 |

* * *

CO[C@@H](ON)[C@H](C)O

| product | reaction energy (kcal/mol) | barrier (kcal/mol) |
|---|---|---|
| CC(O)C=O.CON | +11.6 ± 0.6 | 73.0 ± 0.6 |
| C/C=C(/OC)ON.O | +15.1 ± 0.6 | 81.0 ± 0.6 |

* * *

C[C@@H]1C(=S)CN[C@H]1F

| product | reaction energy (kcal/mol) | barrier (kcal/mol) |
|---|---|---|
| CC1[C]NCC1=S.F | +46.4 ± 0.6 | 44.1 ± 0.6 |

* * *

CN[C@@H]1N[C@H]1[C@H](O)[SiH3]

| product | reaction energy (kcal/mol) | barrier (kcal/mol) |
|---|---|---|
| CNC(/C=C\O)N[SiH3] | -30.7 ± 0.6 | 34.3 ± 0.6 |
| CN[C@@H]1N[C@H]1C[SiH2]O | -47.0 ± 0.6 | 57.7 ± 0.6 |
| CNC(N)/C([SiH3])=C/O | -20.6 ± 0.6 | 62.5 ± 0.6 |
| CN[C@@H]1N[C@H]1C=[SiH2].O | +27.5 ± 0.6 | 67.6 ± 0.6 |

* * *

C=C1[C@@H](C)[C@@H]1CCl

| product | reaction energy (kcal/mol) | barrier (kcal/mol) |
|---|---|---|
| C=C=C(CC)CCl | -5.4 ± 0.5 | 71.7 ± 0.5 |

* * *

C/C(CCN)=C1/BCC1

| product | reaction energy (kcal/mol) | barrier (kcal/mol) |
|---|---|---|
| B/C(C=C)=C(/C)CCN | +2.3 ± 0.6 | 44.4 ± 0.6 |
| CCC1=C(C)CC(N)B1 | -26.3 ± 0.6 | 48.4 ± 0.7 |
| B=CC/C=C(\C)CCN | +22.8 ± 0.6 | 48.5 ± 0.6 |
| C=C/C(C)=C1\BCC1.N | +10.1 ± 0.6 | 61.5 ± 0.6 |

* * *

N/C(O)=C/P.SC1=CC=CC1

| product | reaction energy (kcal/mol) | barrier (kcal/mol) |
|---|---|---|
| [NH2+]=C(O)CP.[S-]C1=CC=CC1 | +9.5 ± 0.8 | 15.9 ± 0.8 |
| NC(=O)CP.S=C1C=CCC1 | -23.0 ± 0.8 | 16.0 ± 0.8 |
| NC(=O)[C@@H](P)[C@H]1CC=C(S)C1 | -37.6 ± 0.8 | 26.9 ± 0.8 |
| N[C@@]1(O)[C@H](P)[C@@H]2C=C[C@@]1(S)C2 | -19.0 ± 0.8 | 26.9 ± 0.8 |
| N[C@@]1(O)[C@@H]2C=C[C@@](S)(C2)[C@@H]1P | -18.7 ± 0.8 | 30.4 ± 0.8 |
| N[C@]1(O)[C@@H](P)[C@]2(S)C=C[C@H]1C2 | -17.2 ± 0.8 | 30.6 ± 0.8 |
| N[C@@H](O)[C@H](P)[C@H]1C=CCC1=S | -12.5 ± 0.8 | 37.9 ± 0.8 |
| NC(=O)[C@@H](P)[C@]1(S)C=CCC1 | -33.8 ± 0.8 | 38.1 ± 0.8 |

* * *

C=CC1=C(C)CC1=C

| product | reaction energy (kcal/mol) | barrier (kcal/mol) |
|---|---|---|
| C=C=C(C=C)C(=C)C | +9.8 ± 0.3 | 42.0 ± 0.3 |
| C=C1CC(=C)C1=CC | +2.9 ± 0.3 | 42.6 ± 0.4 |
| C[C@@]12C[C@]13CCC=C32 | +41.7 ± 0.3 | 74.7 ± 2.0 |
| C[C@@]12C[C@@]13CCC=C32 | +41.7 ± 0.3 | 74.8 ± 2.0 |
| C=CC1=C(C)C=C1C | +31.2 ± 0.3 | 84.5 ± 0.3 |

* * *

CC1=C(S)CS1.N/C=C/B1CC1

| product | reaction energy (kcal/mol) | barrier (kcal/mol) |
|---|---|---|
| CC12C(=S)C[S+]1[B-]1(CC1)C2CN | -17.6 ± 0.9 | 32.6 ± 0.8 |
| C[C@@H]1SC[C@@]1(S)N/C=C/B1CC1 | -14.6 ± 0.8 | 61.8 ± 0.9 |